Isomers by computed energy, kcal/mol (gas phase, no zero-point energy; best shapes found; ±0.6 kcal/mol)

CC1(C)CC(=O)SC1O < C/C(=C\O)CCC(O)=S < C=C(O)SC(O)C(=C)C
0.0, 22.9, 38.9

C[C@]1(Cl)CC[C@]1(Cl)Br < C=CC(C)C(Cl)(Cl)Br < C=C(CC)C(Cl)(Cl)Br < CC1(C(Cl)(Cl)Br)CC1 < CC1([C-](Cl)[Br+]Cl)CC1
0.0, 6.8, 7.8, 10.8, 58.4